Isomers, calculated energies in kcal/mol (gas phase, no zero-point energy; best shapes found; machine-learned potential, ±0.6 kcal/mol)

C[C@@]1(F)OCO[C@H]1C#N < C[C@@]1(F)OCO[C@@H]1C#N < N#C[C@@H]1OCOC[C@H]1F < C=C(F)C(C#N)OCO
0.0, 1.0, 10.1, 20.8